Computed reactions, easiest found (gas phase, no zero-point energy; reactants and products apart; closed-shell steps only)

Reactions of C#CC(O)(O)O.CC(S)=C(O)O

| product | reaction energy (kcal/mol) | barrier (kcal/mol) |
|---|---|---|
| CC(=S)C(O)(O)/C=C/C(O)(O)O | -41.2 ± 0.9 | 17.0 ± 0.8 |
| C=C(C(O)(O)O)C(C)(S)C(=O)O | -59.8 ± 0.8 | 19.7 ± 0.8 |
| C=C(C(O)(O)O)C(O)(O)C(C)=S | -44.5 ± 0.8 | 23.4 ± 0.8 |

Reactions of C=C1CO[C@@H](C)[C@@]1(CC)OC

| product | reaction energy (kcal/mol) | barrier (kcal/mol) |
|---|---|---|
| C=C(C=O)C(CC)(CC)OC | 0.2 ± 0.5 | 91.0 ± 2.1 |

Reactions of C=C(Br)C(O)C#CO

| product | reaction energy (kcal/mol) | barrier (kcal/mol) |
|---|---|---|
| C=C(Br)C=C=C=O.O | -9.0 ± 0.6 | 46.9 ± 0.6 |
| C=C(Br)C=C=C(O)O | -16.8 ± 0.6 | 56.5 ± 0.6 |
| C=C(Br)/C(O)=C\[C]O | 8.4 ± 0.6 | 58.6 ± 0.6 |
| C=C(Br)C(O)C=C=O | -32.0 ± 0.6 | 60.7 ± 0.6 |
| OC#C[C@@]1(O)C[C@@H]1Br | 6.8 ± 0.6 | 70.2 ± 0.6 |
| C[C@@]1(Br)O[C@@H]1C#CO | 5.8 ± 0.6 | 72.5 ± 0.6 |

Reactions of F[C@@H]1C[C@@H]2[C@@H](S)[C@@H]21

| product | reaction energy (kcal/mol) | barrier (kcal/mol) |
|---|---|---|
| C=CC(S)/C=C/F | -6.3 ± 0.5 | 50.9 ± 0.5 |
| F[C@H]1C[C@@H](C=S)C1 | -9.8 ± 0.5 | 60.8 ± 0.5 |
| F[C@H]1[C@H](S)[C@H]2C[C@@H]12 | -0.1 ± 0.5 | 63.6 ± 0.5 |
| F[C@@H]1CC[C@@H]1C=S | -8.5 ± 0.5 | 63.9 ± 0.5 |
| F.S[C@@H]1[C@H]2C=C[C@@H]12 | 29.3 ± 0.5 | 75.4 ± 0.5 |

Reactions of CC(=O)NCC(N)(C#N)CC(=O)O

| product | reaction energy (kcal/mol) | barrier (kcal/mol) |
|---|---|---|
| C=NC(C)=O.N#CC(N)CC(=O)O | 37.5 ± 0.9 | 85.2 ± 0.9 |
| C.N#CC(N)(CN=C=O)CC(=O)O | 17.8 ± 0.9 | 87.8 ± 0.9 |

Reactions of CCNNCC.N/C=C(/O)P

| product | reaction energy (kcal/mol) | barrier (kcal/mol) |
|---|---|---|
| CCNN(CC)[C@@H](N)[C@@H](O)P | -21.2 ± 0.8 | 54.1 ± 0.8 |
| CCNN[C@@H](N)[C@@](O)(P)CC | -25.3 ± 0.8 | 74.8 ± 0.8 |

Reactions of C/C=N/C/N=[NH+]\[BH2-]/C(F)=N/C

| product | reaction energy (kcal/mol) | barrier (kcal/mol) |
|---|---|---|
| C/C=N/C=N/N[BH2-]/C(F)=[NH+]/C | -4.0 ± 0.8 | 18.3 ± 0.8 |
| C=NC1(F)[BH2-][NH+]1NC/N=C/C | 19.6 ± 0.8 | 54.0 ± 0.8 |

Reactions of Cc1ccc(CC(N)(C#N)CCl)cc1

| product | reaction energy (kcal/mol) | barrier (kcal/mol) |
|---|---|---|
| Cc1ccc(/C=C(/C#N)CCl)cc1.N | 13.5 ± 1.0 | 77.6 ± 1.0 |
| CC1=C[C@@H]2C3=C[C@H]1N=C2[C@@](N)(CCl)C3 | 78.9 ± 1.0 | 83.5 ± 1.0 |
| CC1=C[C@@H]2C(=CC1)C[C@@](N)(C#N)[C@H]2Cl | 16.8 ± 1.0 | 101.2 ± 1.0 |
| Cc1ccc(C)cc1.N#CC(=N)CCl | 23.7 ± 1.0 | 105.2 ± 1.0 |